Loss of carbon monoxide, calculated (gas phase, no zero-point energy; products apart; closed-shell steps only; machine-learned potential, ±0.6 kcal/mol)

(barrier, reaction energy; kcal/mol)
CCC(C)SC(=O)Br>>CCC(C)SBr.[C-]#[O+]  66.4  +12.7
CC1=[NH+]C[BH-](C(=O)O)O1>>CC1=[NH+]C[BH-](O)O1.[C-]#[O+]  44.9  -3.1
CP(C)NC(=O)[SiH3]>>CP(C)N[SiH3].[C-]#[O+]  45.1  -4.3
CB[C@H]1NC[C@@H]1C(=O)[SiH2]C>>CB[C@H]1NC[C@@H]1[SiH2]C.[C-]#[O+]  53.0  -2.5